Calculated reaction energies (gas phase, electronic energies; reactants and products apart; closed-shell steps only; machine-learned potential, ±0.7 kcal/mol)

From CC(=S)N(C)O.CCC1=CC1O
1. CC[C@@]1(ON(C)C(C)=S)C[C@H]1O; ΔE -29.4 kcal/mol  (addition)
2. CC[C@@]1(ON(C)C(C)=S)C[C@@H]1O; ΔE -28.0 kcal/mol  (addition)

---

From N/C=C(O)/C=C(/CO)CCN
1. C=C(CO)C/C(O)=C/N.C=N; ΔE 24.8 kcal/mol
2. NC=C=C=C(CO)CCN.O; ΔE 34.6 kcal/mol  (loss of water)

---

From CC1=CSSC1
1. C=C(C)C=S=S; ΔE 16.3 kcal/mol  (ring opening)
2. CC1(C=S)CS1; ΔE 14.1 kcal/mol  ([1,3] shift of a group)
3. C/C(C=S)=C/S; ΔE 14.1 kcal/mol
4. CC(C=S)C=S; ΔE 22.0 kcal/mol

---

From CC[C@@]1(C(C)(C)F)C(=O)[C@@H]1C
1. C/C=C(/CC)C(C)(C)F.[C-]#[O+]; ΔE -17.0 kcal/mol  (retro-[2+1] cycloaddition)
2. CC/C(=C(/C)C=O)C(C)(C)F; ΔE -19.6 kcal/mol
3. CCC1(C(C)(C)F)C(C)=C1O; ΔE 15.0 kcal/mol  ([1,3] hydrogen shift)
4. C=C(C)F.CCC1=C(O)C1C; ΔE 44.4 kcal/mol

---

From C=C1SCSN1C(F)=S
1. C=C1N=C(F)SSCS1; ΔE -10.1 kcal/mol  ([1,3] shift of a group)
2. C=C(/N=C(/F)S)SC=S; ΔE 4.0 kcal/mol
3. C#CSCS/N=C(\F)S; ΔE 31.8 kcal/mol
4. C=S.FC(=S)/N=C1\CS1; ΔE 38.6 kcal/mol
5. C=C(/N=C(\F)S)SC=S; ΔE 5.2 kcal/mol

---

From C[C@@H]1O[C@@H](F)[C@H]1C#N
1. C/C=C/C#N.O=CF; ΔE -2.9 kcal/mol  (retro-[2+2] cycloaddition)
2. C[C@@H]1[OH+][C@@H](F)[C-]1C#N; ΔE 70.2 kcal/mol  (hydrogen shift)